Computed reactions, easiest found (gas phase, no zero-point energy; relative to the pair in contact; products in contact; closed-shell steps only; machine-learned potential, ±0.8 kcal/mol)

reaction, reaction energy, barrier (kcal/mol)
CSC(=O)COC(C)=O.O=N[O-]>>CC(=O)OCC(=O)[S-].CON=O,-0.4,57.8